Easiest reactions found, calculated (gas phase, electronic energies; relative to separate molecules; ±0.04 eV)

Start: BN(CC)NC.FC1=NC1(F)Br

| product | barrier (eV) | reaction energy (eV) | kind |
|---|---|---|---|
| CCN(BN/C(F)=C(/F)Br)NC | 1.45 | -2.98 |  |